Calculated reactions, lowest barriers found (gas phase, electronic energies; products apart; closed-shell steps only; machine-learned potential, ±0.6 kcal/mol)

**C[C@@H](O)[C@@H](N)N(C)C**
  CC(O)C=N.CNC   Ea = 61.3 kcal/mol, reaction energy 18.5 kcal/mol
  C=CC(N)N(C)C.O   Ea = 73.6 kcal/mol, reaction energy 18.4 kcal/mol
  C/C=C(\N)N(C)C.O   Ea = 77.3 kcal/mol, reaction energy 9.6 kcal/mol
  C.CN(C)C(N)C=O   Ea = 91.8 kcal/mol, reaction energy 14.2 kcal/mol
  CN(C)C(C)(O)CN   Ea = 112.0 kcal/mol, reaction energy 0.7 kcal/mol